Calculated reactions, lowest barriers found (gas phase, no zero-point energy; reactants and products apart; closed-shell steps only)

**BC(=C)C#CO.CC(C)N=S**
  BC(=C)C(=C=O)SNC(C)C   Ea = -5 ± 2 kcal/mol, energy change -67 ± 2 kcal/mol  (addition)

---

**CCC1=CO[C@H](Br)OC[C@@H]1C**
  CC[C@]1(C=O)C[C@@H]1C.O=CBr   Ea = 67 ± 1 kcal/mol, energy change +10 ± 1 kcal/mol
  CC[C@]1(C=O)[C@@H](C)CO[C@H]1Br   Ea = 68 ± 2 kcal/mol, energy change -12 ± 1 kcal/mol  ([1,3] shift of a group)
  C=C(CC)C(C)COC(=O)Br   Ea = 85 ± 1 kcal/mol, energy change -15 ± 1 kcal/mol

---

**CC(C)=C(F)OCP**
  C=P.CC(C)C(=O)F   Ea = 29 ± 1 kcal/mol, energy change -9 ± 1 kcal/mol
  CC(C)(CP)C(=O)F   Ea = 45 ± 2 kcal/mol, energy change -34 ± 1 kcal/mol  ([1,3] shift of a group)
  C=P.CC(C)=C(O)F   Ea = 57 ± 1 kcal/mol, energy change +14 ± 1 kcal/mol

---

**CN(O)[C@H](O)S[C@](C)(N)O**
  CC(N)=O.CN(O)C(O)S   Ea = 28 ± 1 kcal/mol, energy change -2 ± 1 kcal/mol
  CC(=O)SC(O)N(C)O.N   Ea = 36 ± 1 kcal/mol, energy change 0 ± 1 kcal/mol  (loss of ammonia)
  C=N[C@H](O)S[C@](C)(N)O.O   Ea = 65 ± 1 kcal/mol, energy change -25 ± 1 kcal/mol  (loss of water)

---

**COPCC1CCO1**
  C=CCCOPOC   Ea = 49 ± 1 kcal/mol, energy change -22 ± 1 kcal/mol
  C=C1CCO1.COP   Ea = 58 ± 1 kcal/mol, energy change +24 ± 1 kcal/mol
  COP/C=C\CCO   Ea = 58 ± 1 kcal/mol, energy change -6 ± 1 kcal/mol
  C=CCPOC.C=O   Ea = 62 ± 1 kcal/mol, energy change +12 ± 1 kcal/mol  (retro-[2+2] cycloaddition)
  C=C.COPCC=O   Ea = 65 ± 1 kcal/mol, energy change +5 ± 1 kcal/mol  (retro-[2+2] cycloaddition)
  COPC1CCOC1   Ea = 75 ± 1 kcal/mol, energy change -16 ± 1 kcal/mol
  C1COC1.C=POC   Ea = 83 ± 2 kcal/mol, energy change +23 ± 1 kcal/mol
  COPC/C=C/CO   Ea = 88 ± 1 kcal/mol, energy change -8 ± 1 kcal/mol

---

**C/C=N\OOC.C=CC#CC=O**
  COON1CC=C=C(C=O)C1C   Ea = 24 ± 1 kcal/mol, energy change -10 ± 1 kcal/mol  ([4+2] cycloaddition)
  C=CC(=C=C=O)N(CC)OOC   Ea = 37 ± 1 kcal/mol, energy change -23 ± 1 kcal/mol  (addition)

---

**N#CN(/C=N\O)CF**
  C#[N+][O-].N=C=NCF   Ea = 60 ± 1 kcal/mol, energy change +32 ± 1 kcal/mol
  CF.N#C/N=C/N=O   Ea = 78 ± 2 kcal/mol, energy change +40 ± 2 kcal/mol  (loss of fluoromethane)

---

**C=C=C(CS)CCC**
  C=S.CC#CCCC   Ea = 40 ± 1 kcal/mol, energy change +25 ± 1 kcal/mol
  C=CC.CC#CCS   Ea = 56 ± 1 kcal/mol, energy change +24 ± 1 kcal/mol  (loss of propene)
  CCCC1=C(C)SC1   Ea = 56 ± 2 kcal/mol, energy change -18 ± 1 kcal/mol
  C#CC(=C)CCC.S   Ea = 60 ± 1 kcal/mol, energy change +20 ± 1 kcal/mol  (loss of hydrogen sulfide)